Calculated reactions, lowest barriers found (electronic energies, gas phase; relative to separate molecules; products in contact; from a machine-learned potential, ±0.7 kcal/mol)

# C#[N+][O-].CSC(=O)CCO
→ CS/C=N\OC(=O)CCO: ΔE = -33.3 kcal/mol, Ea = 21.6 kcal/mol
→ C[S+](/C=N\[O-])C(=O)CCO: ΔE = +16.0 kcal/mol, Ea = 24.3 kcal/mol
# CSSS.C[C@]12C=C[C@H]1N2
→ CSS[S-].C[C@]12C=C[C@H]1[NH2+]2: ΔE = +8.4 kcal/mol, Ea = 39.8 kcal/mol
→ CSSS[C@@H]1C[C@]2(C)N[C@H]12: ΔE = -43.7 kcal/mol, Ea = 51.8 kcal/mol
→ CSSS[C@H]1C[C@H]2N[C@]21C: ΔE = -42.8 kcal/mol, Ea = 55.8 kcal/mol
# C=C(C)SCN.C=C=C=C1CC1
→ CC1(SCN)CCC#CC12CC2: ΔE = -20.4 kcal/mol, Ea = 34.1 kcal/mol